Substituent effects on [R]C#N with silane (addition), calculated (gas phase, no zero-point energy; relative to separate molecules; closed-shell steps only; lowest routes found; from a machine-learned potential)

R = methoxy: COC#N.[SiH4] → CO/C=N/[SiH3]

| R | barrier (kcal/mol) | reaction energy (kcal/mol) |
|---|---|---|
| fluoro | 35.3 ± 0.3 | -49.9 ± 0.3 |
| methoxy | 40.2 ± 0.3 | -43.9 ± 0.3 |
| carbamoyl | 45.0 ± 0.5 | -29.2 ± 0.4 |
| methoxycarbonyl | 49.3 ± 0.5 | -26.2 ± 0.5 |
| difluoromethyl | 49.4 ± 0.4 | -27.0 ± 0.4 |
| isopropenyl | 49.6 ± 0.4 | -23.4 ± 0.4 |
| tert-butyl | 49.9 ± 0.5 | -19.3 ± 0.5 |
| vinyl | 50.5 ± 0.4 | -22.7 ± 0.4 |
| isopropyl | 50.8 ± 0.4 | -19.1 ± 0.4 |
| 4-methoxyphenyl | 50.9 ± 0.8 | -22.6 ± 0.8 |
| cyclobutyl | 51.3 ± 0.5 | -18.8 ± 0.5 |
| 2-oxopropyl | 52.1 ± 0.5 | -20.8 ± 0.5 |
| methyl | 52.7 ± 0.3 | -18.4 ± 0.3 |
| H | 53.7 ± 0.3 | -19.9 ± 0.2 |
| trimethylsilyl | 57.7 ± 0.6 | -4.9 ± 0.5 |
| silyl | 58.8 ± 0.3 | -7.5 ± 0.3 |